Computed barriers and reaction energies (gas phase, electronic energies; products apart; closed-shell steps only)

reactant: C[CH:1](C=[O:2])[N:3]=C=[C:4]=S
product: C/[CH:1]=C\[O:2][C:4](=S)C#[N:3]
bonds: broken C1–N3; formed O2–C4
reaction energy: -31.6 ± 2.1 kcal/mol
barrier: 23.2 ± 2.1 kcal/mol

reactant: O=C[CH:2]([CH3:1])[N:3]=C=[C:4]=S
product: O=C[CH:2]=[CH2:1].S=[CH:4]C#[N:3]
bonds: broken C1–H5, C2–N3; formed C4–H5
reaction energy: -13.4 ± 2.1 kcal/mol
barrier: 28.1 ± 2.1 kcal/mol

reactant: C[CH:1](C=O)N=C=[C:2]=S
product: C[C:1](C=O)=[N+]=C=[CH:2][S-]
bonds: broken C1–H3; formed C2–H3
reaction energy: -8.4 ± 2.1 kcal/mol
barrier: 44.4 ± 2.1 kcal/mol

reactant: C[C:1](C)(/C=C(/N)[CH2:3]CN)[NH2:2]
product: C[C:1](C)=C/C(N)=[CH:3]/CN.[NH3:2]
bonds: broken C1–N2, C3–H4; formed N2–H4
reaction energy: 11.4 ± 0.7 kcal/mol
barrier: 55.3 ± 0.7 kcal/mol

reactant: C[C:1](/C=C(/N)CCN)([CH3:2])[NH2:3]
product: C[C:1](/C=C(/N)CCN)=[CH2:2].[NH3:3]
bonds: broken C1–N3, C2–H4; formed N3–H4
reaction energy: 13.6 ± 0.7 kcal/mol
barrier: 74.2 ± 0.7 kcal/mol

reactant: C[N:1]1[C:2](=[C:3]=O)[N:4]1C
product: C[N:1]=[C:2]=[N:4]C.[O+]#[C-:3]
bonds: broken N1–N4, C2–C3
reaction energy: -62.0 ± 0.5 kcal/mol
barrier: 17.8 ± 0.6 kcal/mol

reactant: CN1[C:1](=C=[O:2])[N:3]1[CH3:4]
product: CN([C:1]#C[OH:2])[N:3]=[CH2:4]
bonds: broken C1–N3, C4–H5; formed O2–H5
reaction energy: -1.0 ± 0.5 kcal/mol
barrier: 64.5 ± 0.5 kcal/mol